Computed activation energies (gas phase, electronic energies; relative to separate molecules; from a machine-learned potential)

reaction, barrier (kJ/mol)
CC(=O)NC1C=CCC1.CO -> CO[C@](C)(O)N[C@@H]1C=CCC1 | 153 ± 3
CO.COC(=O)C1C=CCC1 -> COC(O)(OC)C1C=CCC1 | 160 ± 2
CO.COC(=O)C1C=CCC1 -> COC(=O)[C@H]1CC[C@@H](C)[C@H]1O | 325 ± 2
CO.COC(=O)C1C=CCC1 -> CO[C@](O)(CO)[C@H]1C=CCC1 | 348 ± 2
C1=C[C@H]([C@H]2CO2)CC1.CO -> CO[C@H]1CC[C@@H]([C@H]2CO2)C1 | 216 ± 2
C1=C[C@H]([C@H]2CO2)CC1.CO -> CO[C@@H]1CCC[C@H]1[C@H]1CO1 | 225 ± 2
CO.NC1C=CCC1 -> CO[C@H]1CC[C@H](N)C1 | 221 ± 2
CC1C=CCC1.CO -> CO[C@H]1CC[C@@H](C)C1 | 214 ± 1
CC1C=CCC1.CO -> CO[C@H]1CC[C@H](C)C1 | 233 ± 1
CC1C=CCC1.CO -> C[C@H]1CC[C@H](CO)C1 | 259 ± 8
CC1C=CCC1.CO -> C[C@H]1CCC[C@@H]1CO | 373 ± 1
CN=[N+]=[N-].O=[N+]([O-])C1C=CCC1 -> CN1N=N[C@H]2CC[C@@H]([N+](=O)[O-])[C@H]21 | 86 ± 4